Loss of propene, calculated (electronic energies, gas phase; closed-shell steps only; ±0.03 eV)

barrier in eV
- [BH3-]N(C#[NH+])CCC → C=CC.[BH3-]N=C=[NH2+]: 2.14
- C/C(=C\OC(C)C)[SiH2]S → C=CC.CC(C=O)[SiH2]S: 2.16
- C#CC(C)(NN)C(C)C → C=C=C(C)NN.C=CC: 2.64
- COC(CCl)(OP)OC(C)C → C=CC.COC(O)(CCl)OP: 2.75
- CC(C)C[N+](=O)[O-] → C=CC.C=[N+]([O-])O: 2.80
- C/C(=C\OC(C)C)[SiH2]S → C/C(=C\O)[SiH2]S.C=CC: 2.88
- C=CCC(C)(CC)NN → C=CC.CC/C(C)=N\N: 4.06